Loss of hydrogen chloride, calculated reaction energy and barrier (gas phase, electronic energies; products apart; closed-shell steps only; machine-learned potential, ±0.6 kcal/mol)

(reaction energy, barrier; kcal/mol)
ClC1CC2=C1SCO2>>C1=CC2=C1OCS2.Cl  60.5  54.1
ON[C@](F)(Cl)[C@@H](O)CS>>Cl.O/N=C(\F)C(O)CS  10.7  37.0
N[C@](S)(Cl)[C@@]1(O)CCO1>>Cl.NC1(S)CCOC1=O  -17.6  39.0
COC(=O)C(CCl)c1ccccc1>>C=C(C(=O)OC)c1ccccc1.Cl  17.2  62.1
C[C@H]1C[C@H](N)[C@@H]1[C@H](C)Cl>>C/C=C1\[C@@H](C)C[C@@H]1N.Cl  21.9  57.7
CCCO[C@](S)(Cl)[C@@H](C)O>>CCCOC(=S)C(C)O.Cl  -0.6  20.0
C=C[C@H]1C[C@](C)(Cl)O1>>C=CC1C=C(C)O1.Cl  25.0  37.7
C=CC(S)(Cl)C(=O)C#N>>C=CC(=S)C(=O)C#N.Cl  8.1  36.9
C=C=C=CC(Cl)CON>>C=C=C=C/C=C/ON.Cl  11.7  52.5
C[C@]1(Cl)[C@H](C(N)N)CN[C@H]1F>>CC1=C(C(N)N)CNC1F.Cl  14.6  77.9
COCCC(C)(C)Cl>>C=C(C)CCOC.Cl  21.5  50.7
CC(=C=C=C(O)Cl)C=N>>CC(=C=C=C=O)C=N.Cl  4.6  45.2
CCC[C@](N)(Cl)[C@](F)(S)Cl>>CCCC(N)(Cl)C(F)=S.Cl  11.7  43.7